Computed reactions, easiest found (electronic energies, gas phase; reactants and products apart; closed-shell steps only)

reaction, barrier, reaction energy (eV)
C=CCC.C=Cc1nosc1=O -> CCC1CC=C2C(=O)SON2C1 | 1.16 ± 0.04 | -1.03 ± 0.04
C=CCC.C=Cc1nosc1=O -> C=CC1=C2OCC(CC)N1OS2 | 3.41 ± 0.04 | 2.87 ± 0.09
CC1=NC(C)CSO1 -> C/C=N/C(C)=O.C=S | 1.61 ± 0.02 | 0.80 ± 0.02
CC1=NC(C)CSO1 -> CC(=O)NC(C)C=S | 2.60 ± 0.09 | -0.63 ± 0.02
CC1=NC(C)CSO1 -> C=CCSOC(C)=N | 3.09 ± 0.03 | 0.70 ± 0.02
CC1=NC(C)CSO1 -> C=C(C)/N=C(/C)OS | 3.25 ± 0.09 | 0.97 ± 0.02
C=N[C@@H]1C[C@]1(C)OC -> C/N=C\C=C(\C)OC | 2.16 ± 0.02 | -0.56 ± 0.02
C=N[C@@H]1C[C@]1(C)OC -> C=C(C/C=N/C)OC | 2.21 ± 0.03 | -0.62 ± 0.02
C=N[C@@H]1C[C@]1(C)OC -> C=C(C)/C=N\COC | 2.80 ± 0.02 | -0.36 ± 0.02
C=N[C@@H]1C[C@]1(C)OC -> C=NC1CC1=C.CO | 3.31 ± 0.02 | 1.25 ± 0.02
C=N[C@@H]1C[C@]1(C)OC -> C=NC1C=C1C.CO | 3.41 ± 0.02 | 1.55 ± 0.02
C=C1COCC=C1C -> CC1=C(C)COC=C1 | 2.79 ± 0.01 | -0.15 ± 0.01
C=C1COCC=C1C -> C=C=C(C)C=C.C=O | 2.79 ± 0.02 | 1.91 ± 0.01
C=C1COCC=C1C -> CC1=C2COCC1C2 | 3.39 ± 0.01 | 2.35 ± 0.01
CCC1=C(C)NO1.N=C=C=COO -> CC[C@@H]1ON[C@@]1(C)OOC=C=C=N | 1.36 ± 0.04 | -1.00 ± 0.04
C1=CN=CCC1.N#CC(=O)N=O -> N#CC(=O)N1O[C@@H]2CC[C@H]1C=N2 | -0.06 ± 0.04 | -2.12 ± 0.04
C1=CN=CCC1.N#CC(=O)N=O -> O=NC(=O)C1=N[C@@H]2CC[C@H]1C=N2 | 0.73 ± 0.09 | -1.44 ± 0.04
CCN1NC1S.CNN(C)C#N -> CC[NH+]1NC1[S-].CNN(C)C#N | 1.56 ± 0.04 | 0.56 ± 0.04
CCN1NC1S.CNN(C)C#N -> CNN(C)C(=N)CCN1NC1S | 3.91 ± 0.04 | -0.82 ± 0.04
CNC(=S)C(C)=N -> C/N=C(\[S-])C(C)=[NH2+] | 1.04 ± 0.02 | 0.78 ± 0.02
CNC(=S)C(C)=N -> C/N=C(/S)C(C)=N | 1.98 ± 0.02 | 0.88 ± 0.02
CNC(=S)C(C)=N -> CNC1(S)N=C1C | 2.68 ± 0.02 | 1.93 ± 0.02
CNC(=S)C(C)=N -> C=C(N)C(=S)NC | 3.21 ± 0.02 | 0.22 ± 0.02
CNC(=S)C(C)=N -> C/N=C(\S)C(C)=N | 3.42 ± 0.02 | 0.62 ± 0.02
CNC(=S)C(C)=N -> CC=N.CN=C=S | 4.00 ± 0.02 | 1.03 ± 0.02
COC(=C=C(N)NN)C(C)C -> CO/C(=C/C(N)=N/N)C(C)C | 1.83 ± 0.03 | -1.19 ± 0.03
COC(=C=C(N)NN)C(C)C -> COC(=C=C([NH3+])[N-]N)C(C)C | 2.31 ± 0.03 | 1.53 ± 0.03
COC(=C=C(N)NN)C(C)C -> CCC.COC#CC(=N)NN | 3.97 ± 0.03 | 1.15 ± 0.03
NOC1CC=N1 -> C=C/N=C/ON | 1.11 ± 0.02 | -0.61 ± 0.02
NOC1CC=N1 -> C1=NCC1.N=O | 2.40 ± 0.02 | 1.28 ± 0.02
NOC1CC=N1 -> C1[C@@H]2NO[C@H]1N2 | 2.53 ± 0.02 | -0.10 ± 0.02
NOC1CC=N1 -> C#N.C=CON | 2.56 ± 0.02 | 0.06 ± 0.02
C=C1CC(F)O1.O=[S+]/C=C1C=C/1[O-] -> O=S=CC1=C2O[C@@]3(C[C@@H]12)C[C@H](F)O3 | 0.77 ± 0.04 | -0.04 ± 0.04
C=C[C@@](C)(F)[C@@H]1C[C@H]1CC -> C=C=C(C)[C@@H]1C[C@H]1CC.F | 2.92 ± 0.03 | 1.11 ± 0.03
C=C[C@@](C)(F)[C@@H]1C[C@H]1CC -> C=C/C(C)=C1/CC1CC.F | 2.96 ± 0.03 | 0.89 ± 0.03
C=C[C@@](C)(F)[C@@H]1C[C@H]1CC -> CC[C@@H]1CC[C@@H]2[C@H]1[C@]2(C)F | 3.02 ± 0.09 | -0.59 ± 0.03
C=C[C@@](C)(F)[C@@H]1C[C@H]1CC -> C=CC(C)(F)C(=C)CCC | 3.05 ± 0.09 | -0.18 ± 0.03
C=C[C@@](C)(F)[C@@H]1C[C@H]1CC -> C=CC(C)(F)C/C=C/CC | 3.22 ± 0.09 | -0.25 ± 0.03
C=C[C@@](C)(F)[C@@H]1C[C@H]1CC -> C=CC(C)(F)/C=C(/C)CC | 3.30 ± 0.09 | -0.22 ± 0.03
C=C[C@@](C)(F)[C@@H]1C[C@H]1CC -> C=CC(C)(F)CC/C=C\C | 3.45 ± 0.09 | -0.22 ± 0.03
C=C[C@@](C)(F)[C@@H]1C[C@H]1CC -> C=C[C@@](C)(F)[C@H](C)/C=C/C | 3.50 ± 0.09 | -0.29 ± 0.03